Loss of ammonia, calculated (gas phase, electronic energies; products apart; closed-shell steps only; ±0.6 kcal/mol)

barrier, reaction energy in kcal/mol
NC(O)C(=O)OCCl → N.O=CC(=O)OCCl: 40, 16
C#CC(C)(O)C(C)(C)N → C#CC(C)(O)C(=C)C.N: 72, 19
CCOC(=O)C(C)ON → CCOC(=O)C(C)=O.N: 57, -34
CCC(C)(C(=N)N)C(=O)O → CCC(C)(C#N)C(=O)O.N: 63, 11
C/C(N)=C\P(N)C(=N)O → CC(=N)/C=P/C(=N)O.N: 54, 29
CC(C)N(N)/C=N\O → CC(C)/N=C/N=O.N: 45, 8